Isomers by computed energy, eV (gas phase, no zero-point energy; best shapes found)

| isomer | energy |
|---|---|
| C=C/C=C/CCCC=S | 0.00 |
| S=CCC/C=C\C1CC1 | 0.44 ± 0.03 |
| C=CSC(C=C)C1CC1 | 0.54 ± 0.03 |

| isomer | energy |
|---|---|
| C=C1C(C)=NC[C@H](Br)[C@@H]1F | 0.00 |
| C=C1C=CN(CBr)C1(C)F | 0.09 ± 0.03 |
| C=NC(C)(F)C(=C)/C=C/Br | 0.95 ± 0.03 |
| C=N[C@]1(F)C[C@@]1(C)/C=C/Br | 1.42 ± 0.03 |

| isomer | energy |
|---|---|
| O[C@]12CC[C@H](NC1)OC2 | 0.00 |
| OCC1(O)CCC=NC1 | 0.11 ± 0.03 |
| OCC1(O)CC=CNC1 | 0.12 ± 0.03 |
| CCC1NCC(=O)CO1 | 0.13 ± 0.03 |
| COC1CCC(=O)CN1 | 0.13 ± 0.03 |
| CNC1CCC(=O)CO1 | 0.13 ± 0.03 |

| isomer | energy |
|---|---|
| CSN[C@@H](C=O)[C@H]1S[C@@H]1S | 0.00 |
| CSNO/C=C\CSC=S | 1.62 ± 0.03 |
| CSNO/C=C\[C@H]1S[C@@H]1S | 1.83 ± 0.03 |
| CSNOC/C=C/SC=S | 1.91 ± 0.03 |
| CSNO/C=C\C(S)C=S | 1.94 ± 0.03 |
| CSNO/C=C\[CH-]/[S+]=C\S | 3.18 ± 0.03 |

| isomer | energy |
|---|---|
| CN1P(N)CC1(C)O | 0.00 |
| C=NC(C)(O)CPN | 0.71 ± 0.02 |
| C/C(CPN)=N\CO | 0.80 ± 0.02 |

| isomer | energy |
|---|---|
| CC1=C(F)CNCN1 | 0.00 |
| C=C(F)C(C)NC=N | 0.00 |
| C=NCC(F)C(C)=N | 0.33 ± 0.02 |
| C=N/C(C)=C(/F)CN | 0.54 ± 0.02 |
| C=NC/C(F)=C(/C)N | 0.54 ± 0.02 |

| isomer | energy |
|---|---|
| CC(=S)[C@H]1C[C@H](C)ON1 | 0.00 |
| C=C(S)[C@H]1C[C@H](C)ON1 | 0.23 ± 0.03 |
| C=CCC(NO)C(=C)S | 0.84 ± 0.03 |

| isomer | energy |
|---|---|
| O=CC1=CCCCS1 | 0.00 |
| O=C/C=C/CCC=S | 0.97 ± 0.02 |
| C=CSC(C=C)C=O | 1.27 ± 0.02 |
| C=C/C=C/OCC=S | 1.76 ± 0.02 |

| isomer | energy |
|---|---|
| O=C(O)C/C=C/CC(Cl)C=S | 0.00 |
| C=CC(CC(=O)O)S/C=C\Cl | 0.11 ± 0.03 |
| OC1(O)CC=C(S/C=C\Cl)C1 | 0.34 ± 0.03 |

| isomer | energy |
|---|---|
| CC(=O)C(C)(C)C(C)C | 0.00 |
| C=C(C(C)C)C(C)(C)O | 0.58 ± 0.02 |
| CC(C)C1(C)OC1(C)C | 0.82 ± 0.02 |